Computed reactions and their energies (gas phase, electronic energies; products apart; ±2 kJ/mol)

C[C@](N)(F)[C@](C)(O)P

| product | reaction energy (kJ/mol) | kind |
|---|---|---|
| CC(=N)C(C)(O)P.F | 54 | loss of hydrogen fluoride |
| CC(=P)C(C)(N)F.O | 53 | loss of water |
| C=C(P)C(C)(N)F.O | 59 | loss of water |
| CC(=O)C(C)(N)F.P | 50 |  |
| CC(=O)P.CC(N)F | 54 |  |